Substituent effects on [R]CC(=O)SC with hydrogen chloride, calculated (gas phase, electronic energies; reactants and products apart; closed-shell steps only; lowest routes found; machine-learned potential)

R = ethyl: CCCC(=O)SC.Cl → CCC.CSC(=O)Cl

| R | barrier (kcal/mol) | reaction energy (kcal/mol) |
|---|---|---|
| ethyl | 65.5 ± 0.6 | 4.8 ± 0.6 |
| tert-butyl | 67.5 ± 0.7 | 3.9 ± 0.7 |
| H | 67.8 ± 0.4 | 2.2 ± 0.4 |
| 4-pyridyl | 67.8 ± 0.8 | 3.2 ± 0.8 |
| chloromethyl | 68.5 ± 0.6 | 3.4 ± 0.6 |
| trifluoromethoxy | 70.1 ± 0.8 | 1.5 ± 0.8 |